Calculated relative energies of isomers, kJ/mol (gas phase, electronic energies; best shapes found)

C=C/N=C(/C)CC(F)OC  0
C=C(C/N=C\C)C(F)OC  32 ± 3
C/C=N\C/C(C)=C(/F)OC  39 ± 3
C=CN1C[C@]1(C)[C@H](F)OC  74 ± 3
C=C[N+](=C)[C-](C)C(F)OC  184 ± 3

---

CC1C=C(O)C(=O)C1  0
CC1CC(=O)C(=O)C1  19 ± 1
CC1=CC(O)=C(O)C1  77 ± 1
CC(C=C=O)/C=C/O  139 ± 1
CC(C)=CC(O)=C=O  161 ± 1